Loss of formaldehyde: 20 computed examples (gas phase, no zero-point energy; closed-shell steps only; machine-learned potential)

barrier in kcal/mol
COC1OC(C)(C)C(=O)C1=O → C=O.CC1(C)OC=C(O)C1=O: 49 ± 1
CCCC(Br)COC → C=O.CCCC(C)Br: 90 ± 2
COCC(C)Br → C=O.CC(C)Br: 91 ± 2
CC(=O)CC(Br)CCCO → C=O.CCC(Br)CC(C)=O: 93 ± 1
COC(=O)C([SiH3])CSN → C=O.NSCC([SiH3])[C]O: 105 ± 1
COC(C=S)CO → C=O.CO/C=C/S: 37 ± 1
C=NCC(C)C(C)(C)CO → C=NCC(C)C(C)C.C=O: 95 ± 1
OCCC(Br)C1CCC1 → C=O.CC(Br)C1CCC1: 94 ± 1
C=C=C(Cl)C(C)(N)OC → C=C/C(Cl)=C(\C)N.C=O: 38 ± 1
COC(=O)C(Br)CCF → C=O.O[C]C(Br)CCF: 108 ± 1
CC(Br)CO → C=O.CCBr: 98 ± 1
COC(Cl)C=C=CO → C=O.O/C=C/C=C/Cl: 49 ± 1
C/C(Cl)=C(C=O)/C=C\O → C=O.CC(Cl)=C=CC=O: 79 ± 1
COCC(Br)[Si](C)(C)C → C=O.CC(Br)[Si](C)(C)C: 84 ± 1
CC(CO)N=C=S → C/C=N/C=S.C=O: 69 ± 1
C/C=C/N=C/OC#CCO → C#CO/C=N/C=C/C.C=O: 83 ± 1
COC(=O)C(C)Br → C=O.CC(Br)[C]O: 107 ± 1
C[C@@H](SP)[C@@](S)(Cl)OCO → C=O.C[C@@H](SP)[C@@](O)(S)Cl: 50 ± 1
CCSC(=S)C(Cl)CO → C=O.CCS/C(S)=C/Cl: 48 ± 1
OCC(Br)Cc1ccccc1 → BrCCc1ccccc1.C=O: 97 ± 1